Calculated reactions (electronic energies, gas phase; relative to separate molecules; closed-shell steps only; machine-learned potential)

{
  "reactant": "F[C@]12CC[C@H]1CO2",
  "reactions_kcal_mol": [
    {
      "product": "C=CCCC(=O)F",
      "barrier": 42.3,
      "error": 0.5
    },
    {
      "product": "C=O.FC1=CCC1",
      "barrier": 68.1,
      "error": 0.5,
      "type": "retro-[2+2] cycloaddition"
    },
    {
      "product": "OC[C@@H]1[C@H]2C[C@@]12F",
      "barrier": 96.6,
      "error": 0.5
    },
    {
      "product": "OCC1=C(F)CC1",
      "barrier": 112.6,
      "error": 0.5
    }
  ]
}
{
  "reactant": "NC(O)C1=CNO1.O=C=CCl",
  "reactions_kcal_mol": [
    {
      "product": "NC(O)C1=CN(C(=O)CCl)O1",
      "barrier": 36.1,
      "error": 0.8,
      "type": "addition"
    }
  ]
}
{
  "reactant": "NCC1(O)[C@H](O)CC[C@H]1O",
  "reactions_kcal_mol": [
    {
      "product": "NCC1=C(O)CCC1O.O",
      "barrier": 70.1,
      "error": 0.7,
      "type": "loss of water"
    },
    {
      "product": "CC[C@@H](O)[C@](O)(C=O)CN",
      "barrier": 85.5,
      "error": 0.7
    },
    {
      "product": "CC(=O)[C@@](O)(CN)[C@@H](C)O",
      "barrier": 100.2,
      "error": 0.7
    },
    {
      "product": "N[C@]1(O)C[C@H](O)CC[C@H]1O",
      "barrier": 106.7,
      "error": 2.2
    }
  ]
}
{
  "reactant": "CC(=O)SC=N.O=C(O)C12[CH-][S+]1O2",
  "reactions_kcal_mol": [
    {
      "product": "CC(=O)SC(N)OC(=O)C12[CH-][S+]1O2",
      "barrier": 8.0,
      "error": 0.9,
      "type": "addition"
    },
    {
      "product": "CC(O)(OC(=O)C12[CH-][S+]1O2)SC=N",
      "barrier": 36.0,
      "error": 0.9,
      "type": "addition"
    },
    {
      "product": "CC(=O)OC(=O)C12[CH-][S+]1O2.N=CS",
      "barrier": 43.0,
      "error": 0.9
    },
    {
      "product": "C=C(OC(O)(O)C12[CH-][S+]1O2)SC=N",
      "barrier": 44.5,
      "error": 0.9,
      "type": "addition"
    }
  ]
}